[4+2] cycloaddition, calculated barrier and reaction energy (electronic energies, gas phase; relative to separate molecules; ±0.9 kcal/mol)

(barrier, reaction energy; kcal/mol)
BC1C=C1O.C=C(F)N=C=O | B[C@H]1[C@@H]2C(=O)N=C(F)C[C@]12O | 13.9 | -67.9
C=CC(=S)C#N.OCn1[nH]occo1 | N#CC1=CC[C@H]2ON(CO)NO[C@H]2S1 | 16.2 | -46.4
C=CC(=S)C#N.OCn1[nH]occo1 | N#CC1=CC[C@H]2ONN(CO)O[C@H]2S1 | 16.3 | -46.4
BrC1=COPS1.C=CC(=C)NC | CNC1=CC[C@]2(Br)SPO[C@@H]2C1 | 19.9 | -46.4
C=C=C=CSS.S=C(Br)C1=CNO1 | SS[C@H]1C#CC[C@@](Br)(C2=CNO2)S1 | 21.0 | -9.6
C=C=C(F)CC.O=C(Cl)/N=C\Cl | CC/C(F)=C1/COC(Cl)=NC1Cl | 22.0 | -38.0
CC=C=C(C)Cl.N/C=C\C=C=O | C/C=C1\[C@H](N)C=CC(=O)[C@@]1(C)Cl | 27.4 | -53.4
C#CC(=C)Br.FC1=NCNC1 | FC12C=C=C(Br)CN1CNC2 | 27.9 | -8.2
C=C=C=C1SS1.CN/C=C(/N)F | CN[C@H]1C2(C#CC[C@@]1(N)F)SS2 | 28.0 | -18.2
C=C=C(F)CC.O=C(Cl)/N=C\Cl | C=C1OC(Cl)=N[C@H](Cl)[C@@]1(F)CC | 30.0 | -37.9
C#CC=C=NC.N[C@H](F)[C@@H]1C=N1 | C/N=C1\C=C=CN2[C@H]([C@H](N)F)[C@@H]12 | 31.0 | -29.9
C#CC#CNC.FC1=NN2CC12 | CNC1=C=C=CN2N3C[C@H]3[C@]12F | 31.1 | -9.2